Calculated barriers (electronic energies, gas phase; ±0.3 kcal/mol)

O=C1OCC1C1CC1

| product | barrier (kcal/mol) |
|---|---|
| C=CC1CC1.O=C=O | 43.5 |
| C=O.O=C=CC1CC1 | 59.5 |
| O=C=C(CO)C1CC1 | 81.9 |
| OC1=C(C2CC2)CO1 | 92.0 |